Isomers by computed energy, kcal/mol (gas phase, no zero-point energy; best shapes found)

CS(=O)(=O)C/C=C\C=N < CS(=O)(=O)CC=C=CN < CS1(=O)=CC/C(=C\N)O1 < CS(=O)(O)=CC=C=CN < CS(=O)([O-])=CC=C=C[NH3+] < C=S(=O)(O)CC=C=CN
0.0, 16.8 ± 0.6, 46.1 ± 0.6, 61.3 ± 0.6, 62.2 ± 0.6, 64.1 ± 0.6

---

C=CC(=C)Cl < C=C/C=C/Cl < C=C=CCCl
0.0, 0.8 ± 0.4, 15.1 ± 0.3

---

FC1=NSCC=C1 < C=C/C=C(/F)N=S < FC1(N=S)C=CC1 < F[C@]12C=C[C@H]1N2S
0.0, 34.8 ± 2.1, 50.4 ± 2.1, 71.3 ± 2.1

---

N#C/C=C/CC=C=N < C=CC1=CC=C=NN1 < C1=CC2CC=C2NN=1
0.0, 45.7 ± 0.6, 67.9 ± 0.6